Calculated barriers (electronic energies, gas phase; relative to separate molecules; ±4 kJ/mol)

reactant: O=C1C=C[C:2](=[O:1])C(Cl)=C1.[NH3:3]
product: O=C1C=C[C:2]([OH:1])([NH2:3])C(Cl)=C1
bonds: broken N3–H4; formed O1–H4, C2–N3
barrier: 139 kJ/mol

reactant: O=C1C=C[C:1](=[O:2])C=C1Cl.[NH3:3]
product: O=C1C=C[C:1]([OH:2])([NH2:3])C=C1Cl
bonds: broken N3–H4; formed C1–N3, O2–H4
barrier: 150 kJ/mol

reactant: O=C1C(Cl)=CC(=O)[CH:2]=[CH:1]1.[NH3:3]
product: O=C1C(Cl)=CC(=O)[CH2:2][CH:1]1[NH2:3]
bonds: broken N3–H4; formed C1–N3, C2–H4
barrier: 182 kJ/mol

reactant: O=C1C=CC(=[O:1])C(Cl)=[CH:2]1.[NH3:3]
product: O=C1C=CC([OH:1])=C(Cl)[CH:2]1[NH2:3]
bonds: broken N3–H4; formed O1–H4, C2–N3
barrier: 239 kJ/mol

reactant: CO/[CH:4]=C/C=[CH2:3].O=C1C=CC(=O)C([C:1]#[CH:2])=C1
product: CO[CH:4]1C=C[CH2:3][CH:2]=[C:1]1C1=CC(=O)C=CC1=O
bonds: formed C1–C4, C2–C3
barrier: 72 kJ/mol

reactant: C#C[C:2]1=CC(=[O:1])C=CC1=O.CO/C=C/[CH:4]=[CH2:3]
product: C#C[C@@:2]12C=C(C=CC1=O)[O:1][C@@H:4](/C=C/OC)[CH2:3]2
bonds: formed O1–C4, C2–C3
barrier: 237 kJ/mol

reactant: N#C[CH2:2]C1=[CH:1]C(=O)C=CC1=O.[CH:3]#[N:4]
product: N#C/[CH:2]=C1/C(=O)C=CC(=O)[CH:1]1[CH:3]=[NH:4]
bonds: broken C2–H5; formed C1–C3, H5–N4
barrier: 148 kJ/mol

reactant: O=C1C=CC(=O)C([CH2:1]C#[N:2])=C1.[CH:3]#[N:4]
product: O=C1C=CC(=O)C([CH:1]=C=[N:2][CH:3]=[NH:4])=C1
bonds: broken C1–H5; formed N2–C3, H5–N4
barrier: 183 kJ/mol

reactant: N#CCC1=CC(=[O:2])C=[CH:1]C1=O.[CH:3]#[N:4]
product: N#CCC1=CC2=C[CH:1](C1=O)[N:4]=[CH:3][O:2]2
bonds: formed C1–N4, O2–C3
barrier: 261 kJ/mol

reactant: N#CCC1=[CH:2]C(=O)C=CC1=[O:1].[CH:3]#[N:4]
product: N#CCC1=C2C=CC(=O)[CH:2]1[N:4]=[CH:3][O:1]2
bonds: formed O1–C3, C2–N4
barrier: 265 kJ/mol

reactant: N#CC[C:2]1=CC(=[O:1])C=CC1=O.[CH:3]#[N:4]
product: N#CC[C:2]12C=C(C=CC1=O)[O:1][CH:3]=[N:4]2
bonds: formed O1–C3, C2–N4
barrier: 270 kJ/mol

reactant: N#CCC1=CC(=O)[CH:2]=CC1=[O:1].[CH:3]#[N:4]
product: N#CCC1=CC(=O)[CH:2]2C=C1[O:1][CH:3]=[N:4]2
bonds: formed O1–C3, C2–N4
barrier: 271 kJ/mol